Reactions found by calculation (gas phase, electronic energies; relative to separate molecules; products apart, ions in contact; closed-shell steps only; machine-learned potential)

CC(/C=C\C=[CH2:1])=[NH:2]>>CC1=CC=C[CH2:1][NH:2]1
formed C1–N2
activation energy 1.60 ± 0.02 eV, ΔE -0.55 ± 0.02 eV

C=[CH:1]/C=C\C(C)=[NH:2]>>C=[C:1]=C/C=C(/C)[NH2:2]
broken C1–H3; formed N2–H3
activation energy 2.08 ± 0.02 eV, ΔE +0.52 ± 0.02 eV

C[C:3](/[CH:2]=C\C=[CH2:1])=[NH:4]>>C[C@@:3]12[CH2:1]C=C[C@@H:2]1[NH:4]2
formed C1–C3, C2–N4
activation energy 2.13 ± 0.09 eV, ΔE +0.09 ± 0.02 eV

CC(/[CH:2]=C\C=[CH2:1])=[NH:3]>>CC1=[N:3][CH:2]1/C=C\[CH3:1]
broken N3–H4; formed C1–H4, C2–N3
activation energy 2.36 ± 0.09 eV, ΔE +0.92 ± 0.02 eV

N=[C:2](/C=C\C=[CH2:1])[CH3:3]>>N=[C:2]=C/C=C\[CH2:1][CH3:3]
broken C2–C3; formed C1–C3
activation energy 3.21 ± 0.02 eV, ΔE +0.42 ± 0.02 eV

CN/C(C)=[C:1](/[OH:2])[S:3]C>>CNC(C)=[C:1]=[O:2].C[SH:3]
broken C1–S3, O2–H4; formed S3–H4
activation energy 2.26 ± 0.03 eV, ΔE +1.12 ± 0.02 eV

CC/C([OH:1])=[C:2](\[SiH3])CC>>CCC(=[O:1])[CH:2]([SiH3])CC
broken O1–H3; formed C2–H3
activation energy 2.60 ± 0.02 eV, ΔE -0.39 ± 0.02 eV

CC/C(=C(\[SiH3])[CH2:2][CH3:3])[OH:1]>>CCC(C([SiH3])=[CH2:2])=[O:1].[CH4:3]
broken O1–H4, C2–C3; formed C3–H4
activation energy 2.73 ± 0.02 eV, ΔE +0.41 ± 0.02 eV

CC/C([SiH3])=[C:2](/[CH2:1]C)[OH:3]>>CCC([SiH3])=[C:2]=[O:3].C[CH3:1]
broken C1–C2, O3–H4; formed C1–H4
activation energy 3.85 ± 0.02 eV, ΔE +0.52 ± 0.02 eV

[SiH3][NH:1][CH2:2][CH2:3]C1=[N:4]SCCC1>>C1CS[NH:4]C(=[CH2:3])C1.[SiH3][N:1]=[CH2:2]
broken N1–H5, C2–C3; formed N4–H5
activation energy 2.03 ± 0.03 eV, ΔE +1.62 ± 0.03 eV

[SiH3][NH:1]CC[C:2]1=[N:3]SCCC1>>[SiH3][N:1]1CC[C:2]12CCCS[NH:3]2
broken N1–H4; formed N1–C2, N3–H4
activation energy 2.33 ± 0.03 eV, ΔE +0.50 ± 0.03 eV

[SiH3]NCCC1=N[S:1][CH2:2][CH2:3]C1>>[SiH3]NCC/C(C[CH:3]=[CH2:2])=N/[SH:1]
broken S1–C2, C3–H4; formed S1–H4
activation energy 2.85 ± 0.09 eV, ΔE +0.94 ± 0.03 eV

C1CC(CCN[SiH3:1])=[N:2][S:3]C1>>C(CC(CC[NH+]=[SiH2:1])=[NH:2])C[S-:3]
broken Si1–H4, N2–S3; formed N2–H4
activation energy 2.92 ± 0.09 eV, ΔE +2.38 ± 0.09 eV

[SiH3]NCC[C:1]1=N[S:2][CH2:3][CH2:4]C1>>[SiH3]NCC[CH:1](C[CH:4]=[CH2:3])N=[S:2]
broken S2–C3, C4–H5; formed C1–H5
activation energy 3.78 ± 0.03 eV, ΔE +1.73 ± 0.09 eV

O=[C:1]1[CH:2]2[NH:3][N:4]12>>O=[C:1]=[N:4][CH:2]=[NH:3]
broken C1–C2, N3–N4
activation energy 0.70 ± 0.02 eV, ΔE -3.52 ± 0.02 eV

C/N=N\[C@@H](S)/C=[N:1]/[C@@H](C)[SH:2]>>C/N=N\[C@@H](S)/C=[NH+:1]/[C@@H](C)[S-:2]
broken S2–H3; formed N1–H3
activation energy 1.66 ± 0.03 eV, ΔE +1.00 ± 0.03 eV

CO/C(=N/[NH2:1])[CH:2](C)[F:3]>>CO/C(N=[NH:1])=[CH:2]\C.[FH:3]
broken N1–H4, C2–F3; formed F3–H4
activation energy 1.82 ± 0.02 eV, ΔE +1.06 ± 0.02 eV

CO/C(C(C)F)=[N:1]/[NH2:2]>>CO/C(C(C)F)=[NH+:1]/[NH-:2]
broken N2–H3; formed N1–H3
activation energy 3.03 ± 0.03 eV, ΔE +1.48 ± 0.02 eV

CO/[C:1](=N/[NH2:2])C(C)F>>CO[C@@H:1](N=[NH:2])[C@H](C)F
broken N2–H3; formed C1–H3
activation energy 4.13 ± 0.03 eV, ΔE +0.51 ± 0.02 eV

CO/C(=N/[NH2:1])[CH:2](F)[CH3:3]>>CO/C(N=[NH:1])=[CH:2]/F.[CH4:3]
broken N1–H4, C2–C3; formed C3–H4
activation energy 4.29 ± 0.02 eV, ΔE +1.70 ± 0.02 eV

C[NH:1][C:2](=O)[S:3]C(Cl)C=O>>C[N:1]=[C:2]=O.O=CC(Cl)[SH:3]
broken N1–H4, C2–S3; formed S3–H4
activation energy 2.10 ± 0.03 eV, ΔE +0.88 ± 0.03 eV

C[NH:1]C(SC(Cl)C=O)=[O:2]>>C/[N:1]=C(\SC(Cl)C=O)[OH:2]
broken N1–H3; formed O2–H3
activation energy 2.19 ± 0.03 eV, ΔE +0.77 ± 0.03 eV

CNC(=O)S[CH:1](Cl)C=[O:2]>>CNC(=O)S/[C:1](Cl)=C\[OH:2]
broken C1–H3; formed O2–H3
activation energy 2.73 ± 0.03 eV, ΔE +0.17 ± 0.03 eV

CNC(=O)[S:1][CH:2](Cl)[CH:3]=O>>CNC(=O)[S:1][C:3](=O)[CH2:2]Cl
broken S1–C2, C3–H4; formed S1–C3, C2–H4
activation energy 3.09 ± 0.09 eV, ΔE -0.33 ± 0.03 eV

CS[C:1](C)([OH:2])[N:3]=C=[O:4]>>C(#[N:3])[OH:4].CS[C:1](C)=[O:2]
broken C1–N3, O2–H5; formed O4–H5
activation energy 1.30 ± 0.02 eV, ΔE +0.98 ± 0.03 eV

CS[C:1](C)(N=[C:3]=O)[OH:2]>>CS/[C:1](C)=N\[C:3](=O)[OH:2]
broken C1–O2; formed O2–C3
activation energy 1.66 ± 0.02 eV, ΔE -0.27 ± 0.02 eV

C[S:1][C:2](C)(N=C=O)[OH:3]>>C[C:2](N=C=O)=[O:3].C[SH:1]
broken S1–C2, O3–H4; formed S1–H4
activation energy 1.83 ± 0.02 eV, ΔE +0.17 ± 0.02 eV

C[C:3](O)(N=[C:4]=O)[S:2][CH3:1]>>C/[C:3](O)=N/[CH:4]=O.[CH2:1]=[S:2]
broken C1–H5, S2–C3; formed C4–H5
activation energy 2.28 ± 0.03 eV, ΔE +1.07 ± 0.02 eV

CNCS[CH2:1]N.N=CC(O)=[S:2]>>CNCS[CH:1]=[NH2+].[NH-]/C=C(\O)[SH:2]
broken C1–H3; formed H3–S2
activation energy 2.70 ± 0.12 eV, ΔE +2.65 ± 0.09 eV

C[C@](S)([C@]1(F)CO1)[C@@H:1]([OH:2])[Br:3]>>C[C@](S)([C@]1(F)CO1)[CH:1]=[O:2].[BrH:3]
broken C1–Br3, O2–H4; formed Br3–H4
activation energy 1.20 ± 0.03 eV, ΔE +0.55 ± 0.03 eV

C[C@@](S)([C@@H](O)Br)[C@:1]1([F:2])[CH2:3][O:4]1>>C[C@@](S)([C@@H](O)Br)[C:1]([CH2:3][F:2])=[O:4]
broken C1–F2, C3–O4; formed F2–C3
activation energy 2.61 ± 0.03 eV, ΔE -0.71 ± 0.03 eV

C[C@]([C@@H](O)Br)([SH:1])[C@@:2]1(F)O[CH2:3]1>>C[C@]1([C@@H](O)Br)[S:1][C@:2]1(F)O[CH3:3]
broken S1–H4, C2–C3; formed S1–C2, C3–H4
activation energy 2.75 ± 0.03 eV, ΔE -0.32 ± 0.03 eV

O[C@@H](Br)[C@@:2]([C@]1(F)CO1)([CH3:1])[SH:3]>>O[C@@H](Br)[C:2]([C@]1(F)CO1)=[CH2:1].[SH2:3]
broken C1–H4, C2–S3; formed S3–H4
activation energy 3.01 ± 0.09 eV, ΔE +0.93 ± 0.03 eV

C[C@:1]([C@@H](O)Br)([SH:2])[C@:3]1(F)C[O:4]1>>C/[C:1](C(O)Br)=[C:3](\F)C[O:4][SH:2]
broken C1–S2, C3–O4; formed S2–O4
activation energy 3.58 ± 0.09 eV, ΔE +0.47 ± 0.03 eV

CCC[C@H](C)[C@@H:1]1NC[C@H:2]1[PH2:3]>>CCC[C@H](C)[C@@H:1]1NC[CH:2]=[PH2:3]1
broken C1–C2; formed C1–P3
activation energy 2.39 ± 0.09 eV, ΔE +1.02 ± 0.03 eV

CCC[C@H](C)[C@@H:1]1[NH:2][CH2:3][C@H:4]1P>>CCCC(C)[CH:1]=[NH:2].P[CH:4]=[CH2:3]
broken C1–C4, N2–C3
activation energy 3.08 ± 0.09 eV, ΔE +0.52 ± 0.03 eV